Easiest reactions found, calculated (gas phase, no zero-point energy; products apart; closed-shell steps only; from a machine-learned potential)

product, barrier, reaction energy (kcal/mol)

Start: C=C(C#CC(C)(C)CC)OC
C=C=C=CC(C)(C)CC.C=O	57.8 ± 0.6	23.2 ± 0.5  (loss of formaldehyde)

* * *

Start: CCC1=C(N)CPS1
CC[C@@H]1SP2C[C@]12N	52.0 ± 0.6	10.9 ± 0.6
C/C=C1/SPCC1=N.[H][H]	66.8 ± 0.6	33.2 ± 0.6  (loss of hydrogen)
C.C=C1SPCC1=N	70.6 ± 0.6	17.7 ± 0.6  (loss of methane)
CC/C=C(\N)CP=S	75.0 ± 2.1	10.2 ± 0.6
CCC(=C=N)SPC	108.1 ± 0.6	26.2 ± 0.6